Computed reactant, transition state and product (gas phase, electronic energies; ±2 kJ/mol)

NC1=COC1N → N/C=C(\N)C=O (ring opening)

Start (Å)
N -0.541 -0.604 -1.664
C -0.157 0.216 -0.607
C 0.469 1.376 -0.385
O 0.569 1.279 1.014
C -0.155 -0.026 0.880
N 0.513 -1.172 1.346
H -1.404 -1.094 -1.483
H -0.606 -0.112 -2.542
H 0.847 2.227 -0.923
H -1.113 0.091 1.381
H 0.610 -1.173 2.351
H 1.424 -1.263 0.918

Saddle point (Å), 40 kJ/mol above the start
N -1.439 0.366 -0.963
C -0.394 -0.355 -0.337
C -0.255 -1.518 0.349
O 0.881 -1.472 1.005
C 0.939 0.186 -0.054
N 1.104 1.398 0.462
H -2.334 0.184 -0.537
H -1.513 0.189 -1.955
H -0.889 -2.400 0.381
H 1.816 -0.238 -0.525
H 2.014 1.799 0.581
H 0.318 1.861 0.881

Product (Å), -124 kJ/mol from the start
N -1.371 0.317 -0.397
C -0.161 -0.349 -0.024
C -0.141 -1.773 0.283
O 0.829 -2.410 0.649
C 0.982 0.370 0.050
N 1.055 1.690 -0.251
H -2.164 -0.026 0.127
H -1.580 0.196 -1.379
H -1.122 -2.273 0.166
H 1.899 -0.136 0.314
H 1.848 2.214 0.063
H 0.175 2.176 -0.314

Changing bonds at start, saddle and product (Å; atoms numbered as listed): O4–C5 1.50, 1.97, 2.85


C[C@@H](F)[Si@]1(F)CO[C@@H]1O → C[C@@H](F)[Si@@](F)(C=O)CO

Start (Å)
C -2.260 -1.014 0.252
C -0.770 -1.259 0.325
F -0.497 -2.569 -0.121
Si 0.265 -0.089 -0.716
F -0.256 -0.146 -2.213
C 2.128 0.010 -0.558
O 1.996 1.446 -0.297
C 0.598 1.633 -0.024
O 0.320 1.603 1.360
H -2.617 -1.081 -0.774
H -2.488 -0.021 0.641
H -2.788 -1.750 0.856
H -0.431 -1.203 1.362
H 2.737 -0.142 -1.445
H 2.586 -0.498 0.291
H 0.291 2.578 -0.469
H 0.798 2.326 1.776

Saddle point (Å), 171 kJ/mol above the start
C -2.281 -0.939 0.291
C -0.796 -1.208 0.387
F -0.532 -2.529 -0.030
Si 0.254 -0.090 -0.694
F -0.115 -0.363 -2.212
C 2.103 0.064 -0.401
O 1.984 1.488 -0.017
C 0.304 1.700 -0.085
O 0.200 1.728 1.244
H -2.627 -1.004 -0.739
H -2.491 0.060 0.674
H -2.831 -1.661 0.892
H -0.468 -1.132 1.424
H 2.711 0.005 -1.300
H 2.586 -0.492 0.398
H 0.134 2.629 -0.635
H 1.476 1.570 1.053

Product (Å), -27 kJ/mol from the start
C -2.219 -1.174 -0.256
C -0.803 -1.155 0.274
F -0.166 -2.361 -0.088
Si 0.279 0.235 -0.397
F 0.020 0.343 -1.963
C 2.086 -0.000 0.005
O 2.813 1.225 -0.082
C -0.266 1.892 0.380
O 0.432 2.390 1.251
H -2.223 -1.221 -1.343
H -2.745 -0.270 0.053
H -2.757 -2.034 0.137
H -0.812 -1.132 1.367
H 2.528 -0.685 -0.720
H 2.206 -0.471 0.986
H -1.194 2.416 0.081
H 2.430 1.827 0.563

Changing bonds at start, saddle and product (Å; atoms numbered as listed): O7–C8 1.44, 1.70, 3.18; O9–H17 0.96, 1.30, 2.19; O7–H17 2.55, 1.19, 0.96


C=C=C(C)C(N)N → CC#CC.N=CN

Start (Å)
C -0.232 1.488 2.263
C -0.363 0.812 1.150
C -0.495 0.125 0.046
C -1.733 0.211 -0.806
C 0.594 -0.836 -0.411
N 1.802 -0.857 0.383
N 1.003 -0.478 -1.763
H 0.207 2.478 2.268
H -0.563 1.079 3.208
H -2.501 0.809 -0.322
H -2.137 -0.786 -0.992
H -1.508 0.667 -1.770
H 0.162 -1.846 -0.355
H 2.198 0.076 0.394
H 1.582 -1.097 1.341
H 0.229 -0.544 -2.410
H 1.714 -1.132 -2.065

Saddle point (Å), 194 kJ/mol above the start
C 0.626 1.215 1.870
C -0.467 0.939 1.072
C -1.032 0.313 0.158
C -2.158 0.087 -0.759
C 0.675 -0.868 -0.450
N 1.564 -0.873 0.548
N 1.033 -0.176 -1.604
H 1.173 2.131 1.670
H 0.568 0.952 2.921
H -2.972 0.785 -0.570
H -2.549 -0.926 -0.661
H -1.832 0.222 -1.791
H -0.021 -1.689 -0.560
H 1.388 0.165 1.207
H 1.303 -1.574 1.232
H 0.636 -0.524 -2.459
H 2.024 -0.012 -1.666

Product (Å), 15 kJ/mol from the start
C 0.424 1.507 1.448
C -0.769 0.949 0.817
C -1.754 0.483 0.297
C -2.943 -0.094 -0.324
C 1.509 -1.120 -0.610
N 2.148 -1.760 0.288
N 2.141 -0.230 -1.438
H 0.419 2.594 1.386
H 0.469 1.223 2.497
H -3.816 0.534 -0.155
H -3.152 -1.080 0.088
H -2.809 -0.198 -1.400
H 0.431 -1.163 -0.758
H 1.325 1.141 0.957
H 1.504 -2.318 0.837
H 1.690 0.002 -2.303
H 3.143 -0.302 -1.471

Changing bonds at start, saddle and product (Å; atoms numbered as listed): C3–C5 1.52, 2.16, 3.75; N6–H14 1.01, 1.24, 3.09; C1–H14 3.38, 1.46, 1.09